Isomers by computed energy, kJ/mol (gas phase, no zero-point energy; best shapes found; from a machine-learned potential, ±3 kJ/mol)

isomer,energy
C=C(C)C(C)(Cl)/C=C/C,0
C/C=C/[C@@]1(C)C[C@@]1(C)Cl,31
CC=C=C(C)C(C)(C)Cl,32

---

isomer,energy
O=C(CBr)OC1CNCO1,0
O=CCNCOC(=O)CBr,28
O=C(Br)COC1CNCO1,44
O=C(CBr)O/C=C\NCO,56
O/C(=C/Br)OC1CNCO1,100